Calculated start, saddle point and product (gas phase, no zero-point energy; machine-learned potential, ±3 kJ/mol)

C/C(O)=C\[C@H](C)[C@H](C)S → C[C@@H]1S[C@](C)(O)C[C@@H]1C

Start (Å)
C 1.00 0.98 2.31
C 1.47 0.80 0.90
O 2.62 1.50 0.59
C 0.91 0.06 -0.06
C -0.33 -0.77 0.06
C -0.06 -2.19 -0.45
C -1.53 -0.15 -0.67
C -1.30 0.09 -2.16
S -2.10 1.37 0.16
H 0.79 2.04 2.50
H 0.10 0.43 2.51
H 1.78 0.66 3.00
H 2.93 1.95 1.37
H 1.42 0.06 -1.02
H -0.61 -0.84 1.11
H -0.97 -2.79 -0.43
H 0.32 -2.18 -1.46
H 0.68 -2.68 0.18
H -2.38 -0.82 -0.54
H -1.02 -0.83 -2.66
H -0.51 0.82 -2.31
H -2.20 0.48 -2.62
H -0.95 2.05 -0.01

Saddle point (Å), 217 kJ/mol above the start
C 0.67 0.85 2.46
C 1.24 1.05 1.10
O 2.19 1.95 1.00
C 0.95 0.36 -0.12
C -0.12 -0.73 -0.08
C 0.30 -1.96 -0.88
C -1.47 -0.10 -0.52
C -1.70 -0.20 -2.03
S -1.54 1.65 -0.02
H 0.40 1.82 2.89
H -0.22 0.24 2.44
H 1.44 0.39 3.09
H 2.28 2.44 1.82
H 1.85 0.17 -0.70
H -0.25 -1.06 0.96
H -0.49 -2.70 -0.90
H 0.54 -1.70 -1.91
H 1.19 -2.42 -0.44
H -2.28 -0.65 -0.02
H -1.79 -1.23 -2.37
H -0.88 0.28 -2.57
H -2.61 0.33 -2.29
H 0.37 1.24 -0.63

Product (Å), -72 kJ/mol from the start
C 1.15 1.18 2.30
C 0.58 1.07 0.90
O 1.04 2.15 0.10
C 0.98 -0.21 0.16
C -0.23 -1.13 -0.02
C -0.00 -2.19 -1.09
C -1.42 -0.20 -0.30
C -1.46 0.40 -1.69
S -1.26 1.05 1.00
H 0.76 2.06 2.81
H 0.89 0.30 2.89
H 2.23 1.27 2.24
H 0.68 2.96 0.45
H 1.78 -0.73 0.70
H -0.44 -1.62 0.93
H -0.89 -2.80 -1.23
H 0.27 -1.74 -2.04
H 0.81 -2.85 -0.79
H -2.36 -0.73 -0.10
H -1.59 -0.37 -2.45
H -0.54 0.95 -1.91
H -2.29 1.10 -1.78
H 1.38 0.08 -0.81

Changing bonds at start, saddle and product (Å; atoms numbered as listed): S9–H23 1.34, 2.05, 3.34; C2–S9 3.69, 3.06, 1.84; C4–H23 2.73, 1.17, 1.09